Computed reactions, easiest found (gas phase, no zero-point energy; relative to separate molecules; machine-learned potential)

Reactions of C=CC(=C)C.OCS
* CC(C)=CCSCO, ΔE = -21.1 ± 0.6 kcal/mol   activation energy 31.8 ± 0.6 kcal/mol
* C/C=C(/C)CSCO, ΔE = -20.8 ± 0.6 kcal/mol   activation energy 39.5 ± 0.6 kcal/mol
* C=CC(C)(C)OCS, ΔE = -12.5 ± 0.6 kcal/mol   activation energy 49.1 ± 0.6 kcal/mol
* C=C(C)C(C)OCS, ΔE = -15.6 ± 0.6 kcal/mol   activation energy 50.2 ± 0.6 kcal/mol
* C/C=C(/C)CC(O)S, ΔE = -24.1 ± 0.6 kcal/mol   activation energy 51.6 ± 2.1 kcal/mol
* CC(C)=CCC(O)S, ΔE = -25.2 ± 0.6 kcal/mol   activation energy 51.6 ± 2.1 kcal/mol
* CC(C)=CCOCS, ΔE = -12.4 ± 0.6 kcal/mol   activation energy 53.5 ± 0.6 kcal/mol